Loss of water, calculated (gas phase, electronic energies; products apart; closed-shell steps only; machine-learned potential)

(barrier, reaction energy; kcal/mol)
CC(O)(S)C(=S)C=O | CC(=S)C(=S)C=O.O | 35.1 ± 0.6 | 13.8 ± 0.6
N=C(S)C/C(S)=C(/O)S | N=C(S)CC(S)=C=S.O | 45.3 ± 0.6 | 20.8 ± 0.6
CN[C@]1(O)NO[C@@]2(Cl)O[C@@H]12 | CNC1=NO[C@@]2(Cl)O[C@@H]12.O | 47.7 ± 0.7 | 1.9 ± 0.7
C=C(F)C1=C(CC)C(O)ON1 | C=C(F)c1nocc1CC.O | 52.8 ± 0.8 | -12.1 ± 0.8
C=C=C1OC=CNC1O | C=C=C1C=NC=CO1.O | 55.1 ± 0.7 | 7.5 ± 0.6
C[C@H](S)[C@](C)(O)N[C@H](N)O | C/C(=N/[C@H](N)O)[C@H](C)S.O | 58.0 ± 0.7 | 17.8 ± 0.7
ONCC1=CSCS1 | N=CC1=CSCS1.O | 59.9 ± 0.6 | -26.9 ± 0.6
CNC(O)(CO)C(C)=N | C/N=C(\CO)C(C)=N.O | 62.9 ± 0.7 | 13.3 ± 0.6
CC(C)(/C=C/N)C(=N)O | CC(C)(C#N)/C=C/N.O | 63.4 ± 0.6 | 8.1 ± 0.6
OC1C=C1CBr | BrC=C1C=C1.O | 64.5 ± 0.4 | 21.5 ± 0.4
C[C@H]1C[C@@H](O)S[C@@H]1O | C[C@H]1C=CS[C@@H]1O.O | 67.0 ± 0.6 | 10.3 ± 0.6
C=C1C(=S)[C@H](Cl)C[C@@]1(C)O | C=C1CC(Cl)C(=S)C1=C.O | 67.1 ± 0.7 | 13.9 ± 0.7
COC(N)N([SiH3])CCO | C=CN([SiH3])C(N)OC.O | 68.6 ± 0.7 | 6.4 ± 0.6
CCSC[C@H](O)[C@H](C)CN | CCSC/C=C(\C)CN.O | 74.7 ± 0.7 | 12.4 ± 0.7
C=C1CC[C@]2(O)C[C@H]12 | C=C1CCC2=CC12.O | 86.5 ± 0.3 | 54.1 ± 0.3